[1,4] hydrogen shift: 10 computed examples (electronic energies, gas phase; closed-shell steps only; ±0.03 eV)

(barrier, reaction energy; eV)
C=C(N)/C(=N\C)C(O)=S → C=C(N)/C(=[NH+]\C)C(=O)[S-]: 0.38, 0.23
C/C=C/C(=N)NO → C/C=C/C(N)=[NH+]/[O-]: 0.56, 0.00
[BH3-]C1C=CC(=[N+](C)C)O1 → B[C@H]1C=C[C@H](N(C)C)O1: 1.09, 0.26
CN=C=C=C(C)SN → CN=C=C/C(C)=[S+]\[NH-]: 1.10, 0.17
N#CC1C(=O)OC(=O)C1=[N+]([O-])[O-] → N#CC1=C(N([O-])O)C(=O)OC1=O: 1.23, 0.25
CC1C([C]N)=C1CN → C[C@H]1C(=C=N)[C@H]1CN: 2.03, -1.56
CC(C)=C(C)OC#CN(C)C → C=[N+](C)/[C-]=C/OC(C)=C(C)C: 2.05, 0.62
C=C1N[C@H](C)C[C@@H]1O → CC1=[NH+][C-](C)CC1O: 3.29, 1.35
CN=C=C(C=O)C(C)=C=O → C=N[C]C(C=O)C(C)=C=O: 3.30, 1.42
C=C1CCCN1[SiH3] → CC1=[N+]([SiH3])[CH-]CC1: 3.64, 1.57